Addition, calculated barrier and reaction energy (electronic energies, gas phase; relative to separate molecules; closed-shell steps only)

barrier, reaction energy in kcal/mol
CC(=O)/C=C/S.N[C@H]1N[C@@H]1N=S → CC(=O)/C=C/S[NH+]([S-])C1NC1N: 13.7 ± 2.2, -2.1 ± 2.2
C=C(N)OCC.NC/C(S)=C\F → CCO[C@H](N)C[C@H](F)C(=S)CN: 33.8 ± 0.9, -23.5 ± 0.8
C/C=C1\NS1.C=CSC(O)S → C[C@@H](C1=NS1)[C@H](C)S[C@@H](O)S: 24.0 ± 0.8, -33.5 ± 0.8
N=CC1(O)CO1.OC#C[SiH3] → N[C@H](C([SiH3])=C=O)[C@@]1(O)CO1: -4.5 ± 0.7, -49.1 ± 0.7
C=C/C=C(\F)Br.N[C@H]1C[C@]1(S)Cl → N[C@H]1[C@H](C/C=C\[C@@H](F)Br)[C@]1(S)Cl: 60.1 ± 0.8, -23.2 ± 0.8
CC(N)N(N)O.OC1(P)C=CC1 → C[C@H](N)N(N)O[C@@H]1C[C@@](O)(P)C1: 47.1 ± 0.8, -23.9 ± 0.8